Calculated reactions (gas phase, electronic energies; relative to separate molecules; machine-learned potential, ±0.5 kcal/mol)

C=CC/[CH:1]=C\[OH:2].c1c[cH:3][cH:4]o1>>C=CC[C@@H:1](C=[O:2])[C@@H:3]1C=CO[CH2:4]1
broken O2–H5; formed C1–C3, H5–C4
barrier 36 kcal/mol

C=CC/[CH:1]=C\[OH:2].c1c[cH:3][cH:4]o1>>C=CC[C@@H:1](C=[O:2])[C@@H:4]1OC=C[CH2:3]1
broken O2–H5; formed C1–C4, H5–C3
barrier 37 kcal/mol

C=C[CH2:2]/C=[CH:1]\O.c1c[cH:3][cH:4]o1>>C=C/[CH:2]=C\[C@@H:1](O)[C@@H:4]1OC=C[CH2:3]1
broken C2–H5; formed C1–C4, H5–C3
barrier 48 kcal/mol

C=CC/[CH:1]=C\O.c1c[cH:3]o[cH:2]1>>C=CC/[C:1](=C\O)[CH:2]1C=C[CH2:3]O1
broken C1–H4; formed C1–C2, H4–C3
barrier 56 kcal/mol